[1,5] hydrogen shift, calculated barrier (electronic energies, gas phase; closed-shell steps only; machine-learned potential)

barrier in kcal/mol
- C/N=C\C=O → C=N/C=C\O: 33.5 ± 0.4
- FC/N=C\c1ccc(C(F)(F)F)cc1 → F/C=N/C=C1/C=CC(C(F)(F)F)=CC1: 45.2 ± 1.0
- C#CC(=C=N)CC → C=C=C(C#N)CC: 55.9 ± 0.5
- C=C1CNC(=C/C)/C1=C/C → C=CC1=C(CC)C(=C)CN1: 35.7 ± 0.8
- CC#C/C=N/CC(=O)O → C=C=C=CNCC(=O)O: 62.1 ± 0.7
- C=CC(C)(O)C/C(C=O)=C\P → C=CC(C)(O)C/C(C=P)=C\O: 76.4 ± 0.8
- CSC/N=C\c1ccco1 → CS/C=N\C=C1/CC=CO1: 44.7 ± 0.7
- CSC(=O)/C(N=S)=C(/C)F → C=C(F)/C(=N\S)C(=O)SC: 10.6 ± 2.1
- C=NCc1ccco1 → C=N/C=C1/C=CCO1: 86.8 ± 0.6
- CC#C/C=N/CC(=O)O → CC=C=C/N=C/C(=O)O: 82.9 ± 0.7
- Br/C=N\Cc1ccco1 → Br/C=N\C=C1/C=CCO1: 83.6 ± 0.7
- CC1=CNCC=C1 → CC1=CCCN=C1: 46.4 ± 0.5
- C=C(S)C(=C)C(=O)CS → C=C(C(C)=[SH+])/C([O-])=C/S: 49.5 ± 2.1
- CB1OCCC=C1C(=O)Cl → CB1OCC=C/C1=C(\O)Cl: 72.6 ± 0.7
- C=C/C=N/CCC(=O)O → C/C=C\N=C\CC(=O)O: 73.4 ± 0.7